Isomers by computed energy, kcal/mol (gas phase, no zero-point energy; best shapes found; machine-learned potential, ±0.5 kcal/mol)

| isomer | energy |
|---|---|
| C=C1C[C@H](O)[C@@H](C=O)O1 | 0.0 |
| C=C1C[C@@H]([C@H](O)C=O)O1 | 15.5 |
| C#CC[C@H](O)[C@H](O)C=O | 22.0 |

---

| isomer | energy |
|---|---|
| S=CCN1C=NPCC1S | 0.0 |
| N#CN(CC=S)C(S)CP | 19.0 |
| C=CSN=C=NC(S)CP | 31.8 |